Ring opening, calculated barrier (electronic energies, gas phase; closed-shell steps only)

(barrier; kcal/mol)
- C=NC1(C(=C)C)OC=C1O → C=N/C(C(=C)C)=C(/O)C=O: 20.0 ± 0.7
- C#CC1(F)C=CN1C → C#C/C(F)=C\C=N\C: 21.8 ± 0.6
- CCC1C=C(C)O1 → CC/C=C/C(C)=O: 25.5 ± 0.3
- C/C(N)=C1\OC1C → C/C=C(\[O-])C(C)=[NH2+]: 26.3 ± 2.1
- CC1=C(S)[C@@H]2C[C@H]12 → CC1=CCC=C1S: 29.9 ± 2.1
- [C]1C=CCN1 → C=CC=C=N: 30.5 ± 0.3
- FSC1(Br)C=NC1 → C=N/C=C(\Br)SF: 36.0 ± 0.5
- C#CC1(F)C=CN1C → C#C/C(F)=C\C=N/C: 37.2 ± 0.6
- CC[C@@H]1C=NC(N)=N[C@H]1C → C/C=N/C(N)=N\C=C/CC: 38.6 ± 0.7
- CCN1NN1O[SiH2]C → CC/N=[N+](\[NH-])O[SiH2]C: 41.7 ± 2.1